Loss of formaldehyde, calculated reaction energy and barrier (gas phase, electronic energies; products apart; closed-shell steps only)

reaction energy, barrier in kcal/mol
CC[C@H]1C[C@H](C)C(OC)=C1C>>C=O.CC[C@H]1C[C@H](C)C=C1C  12.7 ± 0.4  78.6 ± 2.0
CO[C@H]1C[C@@H](Cl)N=C1C(C)=S>>C=O.CC(=S)C1=CCC(Cl)N1  7.0 ± 0.8  51.3 ± 0.9
N=C(CCO)CCO>>C=C(N)CCO.C=O  22.8 ± 0.6  34.0 ± 0.6
COC(C#N)C=O>>C=O.N#C/C=C/O  7.8 ± 0.5  57.1 ± 0.5
CCO/C(CO)=C(/C)[SiH2]C>>C=O.CCO/C=C(/C)[SiH2]C  19.1 ± 0.7  88.2 ± 0.7
OC[C@]12CC[C@H]1SSC2>>C1C[C@H]2SSC[C@@H]12.C=O  24.4 ± 0.6  93.4 ± 0.7
CCC(C)(C)ONCO>>C=O.CCC(C)(C)ON  19.4 ± 0.6  45.9 ± 0.7
CON(C)/C(=C/F)C(N)=O>>C/N=C(\CF)C(N)=O.C=O  -27.2 ± 0.7  38.9 ± 0.8
C=CP(C)N(/C=C\N)OC>>C=CP(C)/N=C/CN.C=O  -19.1 ± 0.7  15.7 ± 0.8
CC(CO)C(S)=C=CS>>C=O.CCC(S)=C=CS  19.9 ± 0.6  91.3 ± 0.6